Computed reactant, transition state and product (gas phase, electronic energies; from a machine-learned potential, ±0.6 kcal/mol)

O=C(O)/C=N\CC1CO1 → OC(O)=C/N=C/C1CO1 ([1,5] hydrogen shift)

Reactant (Å):
C -1.505 0.445 0.902
N -1.027 -0.237 -0.054
C 0.393 -0.551 -0.137
C -0.744 1.002 2.068
O 0.415 0.805 2.318
O -1.552 1.762 2.831
C 0.661 -1.175 -1.476
C 1.151 -0.371 -2.590
O 2.034 -1.228 -1.855
H -2.570 0.653 0.905
H 0.659 -1.246 0.661
H 1.021 0.332 -0.007
H -1.015 2.086 3.565
H 0.096 -2.072 -1.699
H 1.318 0.688 -2.440
H 0.955 -0.686 -3.606

Transition state (Å), 42.6 kcal/mol above it:
C -1.625 0.712 0.840
N -1.148 0.063 -0.208
C 0.186 -0.068 -0.396
C -0.830 0.822 1.999
O 0.396 0.487 2.018
O -1.452 1.063 3.156
C 0.606 -1.018 -1.457
C 1.362 -0.571 -2.629
O 2.015 -1.240 -1.547
H -2.695 0.806 0.948
H 0.551 -0.116 0.976
H 0.805 0.833 -0.346
H -0.791 1.004 3.856
H -0.001 -1.911 -1.548
H 1.603 0.479 -2.727
H 1.307 -1.138 -3.549

Product (Å), at 18.9 kcal/mol:
C -1.546 0.415 1.039
N -1.137 -0.382 -0.045
C -0.031 -0.128 -0.628
C -0.768 0.731 2.085
O 0.515 0.354 2.291
O -1.240 1.449 3.122
C 0.450 -0.982 -1.729
C 1.301 -0.413 -2.777
O 1.871 -1.198 -1.733
H -2.595 0.653 1.096
H 0.761 -0.304 1.633
H 0.607 0.722 -0.362
H -0.600 1.381 3.835
H -0.152 -1.854 -1.945
H 1.548 0.641 -2.744
H 1.305 -0.877 -3.754

Changing bonds at start, saddle and product (Å; atoms numbered as listed): C3-H11 1.09, 1.42, 2.40; O5-H11 2.65, 1.21, 0.96